Computed barriers and reaction energies (gas phase, no zero-point energy; reactants and products apart; ±4 kJ/mol)

reactant: C1OC([PH2:3])=[CH:4]1.CC(N)O[C:2]#[CH:1]
product: C[C@H](N)O[C:2](=[CH2:1])[C@H:4]1COC1=[PH:3]
bonds: broken P3–H5; formed C1–H5, C2–C4
barrier: 126 kJ/mol
reaction energy: -230 kJ/mol

reactant: C1SCC1=[C:4]=[CH2:3].CCOC(=[O:1])[OH:2]
product: CCOC([O:1][C:4](=C1CSC1)[CH3:3])=[O:2]
bonds: broken O2–H5; formed O1–C4, H5–C3
barrier: 123 kJ/mol
reaction energy: -121 kJ/mol

reactant: C=[C:3]=[C:4]1CSC1.CCOC(=[O:1])[OH:2]
product: C=[C:3]([O:1]C(OCC)=[O:2])[CH:4]1CSC1
bonds: broken O2–H5; formed O1–C3, H5–C4
barrier: 141 kJ/mol
reaction energy: -109 kJ/mol

reactant: C1SCC1=[C:4]=[CH2:3].CCOC(=[O:1])[OH:2]
product: CCOC([O:1][CH2:3][CH:4]=C1CSC1)=[O:2]
bonds: broken O2–H5; formed O1–C3, H5–C4
barrier: 148 kJ/mol
reaction energy: -108 kJ/mol

reactant: C=[C:3]=[C:4]1CSC1.CC[O:1][C:2](=O)O
product: C=[C:3]([C:2](=O)O)[C:4]1([O:1]CC)CSC1
bonds: broken O1–C2; formed O1–C4, C2–C3
barrier: 219 kJ/mol
reaction energy: -101 kJ/mol

reactant: C=[C:3]=C1CS[CH2:4]1.CCO[C:1](O)=[O:2]
product: C=[C:3](C1=[CH:4]SC1)[O:2][CH:1](O)OCC
bonds: broken C4–H5; formed C1–H5, O2–C3
barrier: 267 kJ/mol
reaction energy: 4 kJ/mol

reactant: C(=[CH2:4])=[C:5]1CSC1.C[CH2:1][O:2]C(O)=[O:3]
product: C[CH2:1][C:5]1(C#[CH:4])CSC1.OC(=[O:2])[OH:3]
bonds: broken C1–O2, C4–H6; formed C1–C5, O3–H6
barrier: 278 kJ/mol
reaction energy: -41 kJ/mol

reactant: FC1=C[CH2:1][CH:2]1C=S
product: F/C(C=[CH2:1])=[CH:2]/C=S
bonds: broken C1–C2
barrier: 121 kJ/mol
reaction energy: -63 kJ/mol

reactant: FC1=CC[CH:1]1C=[S:2]
product: FC1=CC/[C:1]1=C\[SH:2]
bonds: broken C1–H3; formed S2–H3
barrier: 247 kJ/mol
reaction energy: -4 kJ/mol

reactant: F[C:1]1=C[CH2:2]C1[CH:3]=[S:4]
product: F[C@@:1]12C=[CH:2][C@@H]1[C@@H:3]2[SH:4]
bonds: broken C2–H5; formed C1–C3, S4–H5
barrier: 248 kJ/mol
reaction energy: 108 kJ/mol